Calculated reactions (gas phase, electronic energies; relative to separate molecules; closed-shell steps only)

Cn1c(O)nc(=N)n1F.P[C@@]12C[C@@H]1CO2
→ Cn1c(=O)n([C@@H]2CO[C@H](P)C2)c(=N)n1F: activation energy 199 ± 4 kJ/mol

CS[C@@]12OC[C@]1(C)ONCS2
→ C=O.CSC1=C(C)ONCS1: activation energy 217 ± 3 kJ/mol
→ C=NO[C@@]1(C)CO[C@]1(S)SC: activation energy 217 ± 3 kJ/mol
→ CS[C@@]1(SC=N)OC[C@]1(C)O: activation energy 225 ± 9 kJ/mol
→ CS[C@@]12OC[C@]1(C)O[C@H](N)S2: activation energy 275 ± 3 kJ/mol
→ CSC1(SCNO)OC=C1C: activation energy 326 ± 3 kJ/mol

CN(N)C(=O)Br.N#CSC1CO1
→ CN(NC(=N)SC1CO1)C(=O)Br: activation energy 252 ± 4 kJ/mol

CCC(=C=C(C)C)C#N
→ C=C(C)/C=C(\C#N)CC: activation energy 278 ± 3 kJ/mol
→ C/C=C(\C#N)C=C(C)C: activation energy 283 ± 3 kJ/mol
→ C#N.C=C(C)C#CCC: activation energy 295 ± 3 kJ/mol
→ CC/C(C#N)=C1/CC1C: activation energy 334 ± 9 kJ/mol